Calculated reactions, lowest barriers found (electronic energies, gas phase; reactants and products apart; closed-shell steps only; from a machine-learned potential)

C#COC(=O)CCl

| product | barrier (eV) | reaction energy (eV) |
|---|---|---|
| C=C=O.O=C=CCl | 2.08 ± 0.02 | +0.13 ± 0.02 |
| C#COCC(=O)Cl | 2.93 ± 0.03 | +0.30 ± 0.02 |
| C#CO/C(O)=C\Cl | 3.23 ± 0.02 | +1.01 ± 0.02 |
| O=C1C/C(=C/Cl)O1 | 3.44 ± 0.09 | -1.30 ± 0.02 |

---

C=C(S)CNC.C[C@@H]1OC[C@@H]1N

| product | barrier (eV) | reaction energy (eV) |
|---|---|---|
| CNC[C@@]1(S)COC[C@H](N)[C@@H]1C | 2.99 ± 0.04 | -1.67 ± 0.04 |

---

CC(=O)[C@@H](C)C[C@@H](O)[SiH3]

| product | barrier (eV) | reaction energy (eV) |
|---|---|---|
| C[C@H]1C[C@H]([SiH3])O[C@]1(C)O | 1.54 ± 0.03 | -0.26 ± 0.03 |
| C[C@H]1C[C@@H](O)[SiH2]O[C@@H]1C | 1.64 ± 0.03 | -1.48 ± 0.03 |
| CC(=O)C(C)CC[SiH2]O | 2.49 ± 0.03 | -2.09 ± 0.03 |
| C/C(O)=C(\C)CC(O)[SiH3] | 3.22 ± 0.03 | +0.51 ± 0.03 |
| C[C@H]1C[C@@H](O)[SiH2][C@]1(C)O | 3.37 ± 0.09 | -0.05 ± 0.03 |
| C.CC(=C=O)CC(O)[SiH3] | 4.04 ± 0.03 | +1.26 ± 0.03 |
| CC(=O)C(C)C.O=C[SiH3] | 4.09 ± 0.03 | +0.86 ± 0.03 |